Calculated reaction energies (gas phase, no zero-point energy; products apart; ±0.03 eV)

Reactions of CNC(=O)C(C)(N)C(=O)SC
* C/N=C(/O)C(C)(N)C(=O)SC, ΔE = +0.96 eV  ([1,3] hydrogen shift)
* C/N=C1\O[C@](O)(SC)[C@]1(C)N, ΔE = +1.61 eV
* CNC(=O)C1(C)NC1=O.CS, ΔE = +2.09 eV  (loss of methanethiol)

Reactions of CC1=C(F)N2OC1CCC2=O
* C[C@]12O[C@H]1CCC(=O)N=C2F, ΔE = -1.47 eV  ([1,3] shift of a group)
* C[C@H]1C(F)=NO[C@@H]1CC=C=O, ΔE = +0.20 eV
* CC1=C(F)[N-][OH+]C1CC=C=O, ΔE = +2.59 eV